[1,3] shift of a group: 8 computed examples (gas phase, no zero-point energy; closed-shell steps only; machine-learned potential)

barrier, reaction energy in kcal/mol
C[C@]1(F)CC[C@]1(Cl)C=C=O>>CC1(F)CCC(Cl)=CC1=O  61.3 ± 0.7  -30.0 ± 0.7
CN=C=C(Cl)SC>>C/N=C(/C)C(=S)Cl  73.7 ± 2.1  -15.5 ± 0.5
O=C1SCC=C1F>>O=C=C(F)C1CS1  62.7 ± 0.5  43.1 ± 0.5
O=c1occ(O)o1>>O=C(O)C1OC1=O  49.9 ± 0.3  9.4 ± 0.3
C[C@]1(Cl)O[C@H]2CSC(=C1P)O2>>C[C@]1(Cl)O[C@H]2C[C@]1(P)C(=S)O2  39.7 ± 2.2  -40.3 ± 0.8
C/C=C(\C)N(OC)SCC>>CCS/N=C(/C)C(C)OC  42.2 ± 2.1  -40.4 ± 0.7
N#COc1ccccc1>>O=C=Nc1ccccc1  65.3 ± 0.6  -28.3 ± 0.6
C#CN(O)/C(C)=C(\C)Cl>>C#C/N=C(\C)C(C)(O)Cl  34.0 ± 2.1  -51.8 ± 0.6